Isomers, calculated energies in eV (gas phase, electronic energies; best shapes found; ±0.03 eV)

CC(C)/C=C1/SC1(C)Cl < CC(Cl)=C=C(S)C(C)C < CC(C)C#CC(Cl)CS < CC(C)C#CC(C)(S)Cl < CC(C)C1=C(S)C1(C)Cl
0.00, 0.26, 0.45, 0.47, 0.65

C=C=C=C(C)C(CN)CO < CC1=C=CCOCC1CN < CC1=C=CC[C@@H](N)[C@@H]1CO
0.00, 0.01, 0.03

CNC1CCC(O)(O)O1 < CCN(C)COC(=O)O < CN(CO)CCC(=O)O < CN1CCC(O)(O)OC1
0.00, 0.05, 0.13, 0.29

CS(=O)CC(=N)C1CCC1 < CS(=O)/C=C(/N)C1CCC1 < C[S+](O)/C=C(\[NH-])C1CCC1 < [CH2-][S+](O)CC(=N)C1CCC1
0.00, 0.13, 0.90, 1.19

CC(=O)OC(=N)Cc1ccc(F)cc1 < C=C1OC(=N)C[C@@H]2C=CC(F)=C[C@H]2O1 < C[C@@]12OC(=N)CC3=C[C@@H]1C(F)=C[C@H]3O2
0.00, 2.39, 2.88

N/N=C/C(=O)NCO < NNC1OCNC1=O < NNC1OCN=C1O < C=NC(=O)C(O)NN < NCOC1NNC1=O < C=[NH+]C(=O)C([O-])NN
0.00, 0.29, 0.60, 1.00, 1.12, 2.50